Computed activation energies (electronic energies, gas phase)

reaction, barrier (kcal/mol)
C=C1CN2C=C(C)C1O2 >> C=C1CN=C[C@@]2(C)O[C@@H]12  35 ± 2
C=C1CN2C=C(C)C1O2 >> C=C=C.Cc1cnoc1  37 ± 1
C[C@@]12CC(=S)[C@@H]1O2 >> CC1=[O+]C=C([S-])C1  25 ± 2
C[C@@]12CC(=S)[C@@H]1O2 >> C=C1CC(S)=CO1  41 ± 1
C[C@@]12CC(=S)[C@@H]1O2 >> CC1=CC(=S)C1O  59 ± 1
C[C@@]12CC(=S)[C@@H]1O2 >> C=C1CC(=S)C1O  63 ± 1
[O-]/C(F)=N/Cc1ccco1 >> O=C=NC/C(F)=C/C=C\[O-]  54 ± 1
[O-]/C(F)=N/Cc1ccco1 >> O=C(F)N1CC2=C[CH-]C1O2  66 ± 1
[O-]/C(F)=N/Cc1ccco1 >> FCc1ccco1.N#C[O-]  72 ± 1
[O-]/C(F)=N/Cc1ccco1 >> C=N[C-]=O.Fc1ccco1  75 ± 1